Computed barriers and reaction energies (electronic energies, gas phase; products apart; closed-shell steps only; from a machine-learned potential)

CP(C)[C@@H:1]1[CH2:2][O:3][C@H:4]1Br → Br[CH:4]=[O:3].CP(C)[CH:1]=[CH2:2] (retro-[2+2] cycloaddition): broken C1-C4, C2-O3; Ea = 56.5 ± 0.6 kcal/mol   ΔE = 3.8 ± 0.6 kcal/mol

CP(C)[C@@H:1]1[CH2:2][O:3][C@H:4]1Br → CP(C)/[CH:1]=[CH:4]/Br.[CH2:2]=[O:3] (retro-[2+2] cycloaddition): broken C1-C2, O3-C4; Ea = 66.2 ± 2.1 kcal/mol   ΔE = 13.3 ± 0.6 kcal/mol

CP(C)[C@@H:1]1C[O:2][C@H:3]1Br → CP(C)/[C:1](C[OH:2])=[CH:3]\Br (rearrangement): broken C1-H4, O2-C3; formed O2-H4; Ea = 86.2 ± 0.6 kcal/mol   ΔE = -5.3 ± 0.6 kcal/mol